Computed reactions, easiest found (gas phase, no zero-point energy; products apart; from a machine-learned potential, ±0.03 eV)

reactant: C[Si](C)(C)O/C=C\C(F)F
product: C[Si](C)(C)F.O=C/C=C/F
barrier: 1.91 eV
reaction energy: -0.03 eV

reactant: C[Si](C)(C)O/C=C\C(F)F
product: C[SiH](C)C.O=C=CC(F)F
barrier: 3.13 eV
reaction energy: 2.14 eV

reactant: C[Si](C)(C)O/C=C\C(F)F
product: C[SiH](C)C.O=CC=C(F)F
barrier: 3.37 eV
reaction energy: 2.26 eV

reactant: C[Si](C)(C)O/C=C\C(F)F
product: C[Si](C)(C)OC=C=CF.F
barrier: 3.48 eV
reaction energy: 1.68 eV

reactant: COC(=O)/C=C\O[Si](C)(C)C
product: CO/C(=C/C=O)O[Si](C)(C)C
barrier: 0.78 eV
reaction energy: 0.43 eV

reactant: COC(=O)/C=C\O[Si](C)(C)C
product: C=[Si](C)C.COC(=O)CC=O
barrier: 3.05 eV
reaction energy: 3.16 eV

reactant: COC(=O)/C=C\O[Si](C)(C)C
product: COC(=O)C[C]O[Si](C)(C)C
barrier: 3.20 eV
reaction energy: 2.07 eV

reactant: NN/C=C(/N)S
product: N/C([S-])=C/N[NH3+]
barrier: 0.49 eV
reaction energy: 0.46 eV

reactant: NN/C=C(/N)S
product: N.N=CC(N)=S
barrier: 0.84 eV
reaction energy: -1.35 eV

reactant: NN/C=C(/N)S
product: NN/C=C(/[NH3+])[S-]
barrier: 1.36 eV
reaction energy: 0.76 eV